Easiest reactions found, calculated (gas phase, electronic energies; reactants and products apart; closed-shell steps only)

CC1=CC(=N)O1.O=C=C=CN1NO1

| product | reaction energy (kcal/mol) | barrier (kcal/mol) |
|---|---|---|
| C=C1OC(=N)[C@H]1[C@@H](C=C=O)N1NO1 | -44.5 ± 0.9 | 20.2 ± 0.9 |
| C=C1OC(=N)C1C(=O)/C=C\N1NO1 | -43.2 ± 0.9 | 31.1 ± 0.9 |

C=C(Cl)C(N)F.CN/C=C/CF

| product | reaction energy (kcal/mol) | barrier (kcal/mol) |
|---|---|---|
| C/N=C/[C@H](CF)[C@](C)(Cl)[C@@H](N)F | -27.7 ± 0.8 | 37.4 ± 0.8 |
| CN[C@H](/C=C/F)C[C@@H](Cl)[C@H](N)F | -21.3 ± 0.8 | 43.6 ± 0.8 |

C[C@H]1[C@H](F)C[C@]1(C)OCN

| product | reaction energy (kcal/mol) | barrier (kcal/mol) |
|---|---|---|
| C=N.C[C@H]1[C@H](F)C[C@]1(C)O | 17.7 ± 0.7 | 55.7 ± 0.7 |
| C[C@H]1C=C[C@]1(C)OCN.F | 20.7 ± 0.7 | 65.6 ± 0.7 |
| C=C[C@H](F)C[C@H](C)OCN | 2.6 ± 0.7 | 69.1 ± 2.1 |
| C=C(CC(F)CC)OCN | -5.8 ± 0.7 | 74.2 ± 2.1 |